Ring opening, calculated (gas phase, no zero-point energy; ±0.6 kcal/mol)

reaction energy, barrier in kcal/mol
C=N[C@@H](CC)[C@H]1C=C1N | C=NC(/C=C/[C]N)CC | 2.6 | 38.3
CC1=C(C(F)(Cl)CBr)CN1P | C=C(/C(C)=N\P)C(F)(Cl)CBr | -8.2 | 45.6
C/N=C(/C)C1OC=C1C | C/N=C(C)\C=C(/C)C=O | -28.5 | 27.7
CC1=NNSC1(C)F | C/C(F)=C(C)\N=[NH+]/[S-] | 24.4 | 36.6
CC1=CC(N)C1=C=O | CC(=C=C=O)/C=C/N | -6.6 | 17.2
C#CC1=C(F)C(=S)C1 | C#CC(=C)C(F)=C=S | 8.6 | 33.9
CCN1N=CC(C)O[SiH2]1 | C/C=C\N=[N+](\CC)[SiH2][O-] | 34.7 | 44.2
CN1NC1(C)O | C[N-]/[NH+]=C(\C)O | 16.4 | 41.1
CC1C=C(CF)/C1=C/S | C/C=C/C(=C=CS)CF | 4.1 | 39.4
C=CC(O)N1CC=C1C | C=C/C(C)=N/C(O)C=C | -15.9 | 29.4
C#CC1=CC(C#N)O1 | C#CC(=O)/C=C/C#N | -28.8 | 25.3
CN1NC1(C)O | C/C(O)=[N+](\C)[NH-] | 3.7 | 42.4
N#CC1C=C1S | N#C/C=C\[C]S | 13.2 | 24.5